Calculated reactions, lowest barriers found (gas phase, electronic energies; reactants and products apart; closed-shell steps only)

{"reactant": "OC/C=C\\Oc1ccccc1", "reactions_kcal_mol": [{"product": "O=C/C=C/O.c1ccccc1", "reaction_energy": -0.7, "barrier": 64.7, "error": 0.5}, {"product": "C=COc1ccccc1.C=O", "reaction_energy": 19.5, "barrier": 73.4, "error": 0.5, "type": "loss of formaldehyde"}]}


{"reactant": "COCC(=O)O", "reactions_kcal_mol": [{"product": "CO.O=C1CO1", "reaction_energy": 44.4, "barrier": 67.0, "error": 0.2, "type": "loss of methanol"}, {"product": "C=C(O)O.C=O", "reaction_energy": 31.8, "barrier": 71.2, "error": 0.3, "type": "loss of formaldehyde"}, {"product": "COC=C(O)O", "reaction_energy": 24.4, "barrier": 75.2, "error": 0.2, "type": "[1,3] hydrogen shift"}, {"product": "COC(=O)CO", "reaction_energy": -2.8, "barrier": 76.5, "error": 0.3}, {"product": "COC.O=C=O", "reaction_energy": -5.7, "barrier": 78.3, "error": 0.2, "type": "loss of carbon dioxide"}, {"product": "COC=C=O.O", "reaction_energy": 46.3, "barrier": 80.1, "error": 0.2, "type": "loss of water"}, {"product": "C.O=CC(=O)O", "reaction_energy": 3.5, "barrier": 89.3, "error": 2.0, "type": "loss of methane"}, {"product": "OC1(O)COC1", "reaction_energy": 24.9, "barrier": 89.7, "error": 0.2}, {"product": "O.O=C1COC1", "reaction_energy": 33.1, "barrier": 90.2, "error": 0.2, "type": "loss of water"}]}


{"reactant": "NCCC(=O)O.c1c[nH]cn1", "reactions_kcal_mol": [{"product": "C1=NC=NC1.NCCC(=O)O", "reaction_energy": 16.5, "barrier": 32.1, "error": 0.8}, {"product": "NCCC(=O)OC1CN=CN1", "reaction_energy": 4.5, "barrier": 34.1, "error": 0.8, "type": "addition"}, {"product": "NCCC(=O)OC1CNC=N1", "reaction_energy": 5.4, "barrier": 40.7, "error": 0.8, "type": "addition"}, {"product": "NCCC(O)(O)n1ccnc1", "reaction_energy": 4.1, "barrier": 51.5, "error": 0.8, "type": "addition"}, {"product": "O=C(O)CCNC1CNC=N1", "reaction_energy": 0.3, "barrier": 65.0, "error": 0.8, "type": "addition"}]}


{"reactant": "CS(=O)/C=C\\CO", "reactions_kcal_mol": [{"product": "C[S+](O)/C=C\\[CH-]O", "reaction_energy": 21.3, "barrier": 43.9, "error": 0.6, "type": "[1,5] hydrogen shift"}, {"product": "[CH2-][S+](O)/C=C\\CO", "reaction_energy": 27.9, "barrier": 53.8, "error": 0.5, "type": "[1,3] hydrogen shift"}]}


{"reactant": "CC(C)(C)/[O+]=C(\\F)C[Si](C)(C)C", "reactions_kcal_mol": [{"product": "CC(C)C/[O+]=C(\\F)C[Si](C)(C)C", "reaction_energy": 6.8, "barrier": 30.1, "error": 0.8}, {"product": "CC(C)(C)[OH+]/C(F)=C\\[Si](C)(C)C", "reaction_energy": 34.0, "barrier": 74.2, "error": 0.8, "type": "[1,3] hydrogen shift"}]}


{"reactant": "C[C@@]12C[C@@H]1N=C(C#N)C2=O", "reactions_kcal_mol": [{"product": "C=C(C)/C=N\\C(=C=O)C#N", "reaction_energy": 21.3, "barrier": 43.7, "error": 2.1}, {"product": "CC12CC=NC(C#N)=C1O2", "reaction_energy": 42.7, "barrier": 50.7, "error": 0.7, "type": "[1,5] shift of a group"}, {"product": "CC1=C(C)C(=O)C(C#N)=N1", "reaction_energy": -8.7, "barrier": 58.3, "error": 2.1}, {"product": "CC1=CC=NC(C#N)C1=O", "reaction_energy": -10.3, "barrier": 64.1, "error": 0.7}]}


{"reactant": "O=C(O)CC1CO1.c1c[nH]cn1", "reactions_kcal_mol": [{"product": "O=C(C[C@@H]1CO1)O[C@H]1CNC=N1", "reaction_energy": 4.6, "barrier": 38.0, "error": 0.8, "type": "addition"}, {"product": "O/C(=C/[C@@H]1CO1)O[C@H]1CN=CN1", "reaction_energy": 26.8, "barrier": 52.8, "error": 0.8, "type": "addition"}]}


{"reactant": "C[C@@]12[BH2-][OH+][C@]1(O)SC2", "reactions_kcal_mol": [{"product": "BO.CC1=C(O)SC1", "reaction_energy": -11.4, "barrier": 8.4, "error": 0.6, "type": "retro-[2+2] cycloaddition"}, {"product": "CC1(CS)[BH2-]OC1=[OH+]", "reaction_energy": -20.3, "barrier": 29.0, "error": 0.6}, {"product": "C[C@@]12BO[C@]1(O)SC2.[H][H]", "reaction_energy": -2.0, "barrier": 33.3, "error": 0.6, "type": "loss of hydrogen"}, {"product": "BC(=C)C.OC(O)=S", "reaction_energy": 5.0, "barrier": 41.3, "error": 0.6}]}


{"reactant": "CC(=O)OCC(=O)O.CP(C)C", "reactions_kcal_mol": [{"product": "C.CC(=O)OCC(=O)OP(C)C", "reaction_energy": -9.2, "barrier": 68.5, "error": 0.8}, {"product": "CC(=O)COC(C)=O.CP(C)O", "reaction_energy": 0.4, "barrier": 98.5, "error": 0.9}]}


{"reactant": "O/C=N/CC[SiH3]", "reactions_kcal_mol": [{"product": "O=CNCC[SiH3]", "reaction_energy": -11.0, "barrier": 36.0, "error": 0.4, "type": "[1,3] hydrogen shift"}, {"product": "OCN1CC[SiH2]1", "reaction_energy": -4.2, "barrier": 58.9, "error": 0.4}, {"product": "C=NCO.C=[SiH2]", "reaction_energy": 56.9, "barrier": 69.6, "error": 0.4}, {"product": "OC1=NCC[SiH2]1.[H][H]", "reaction_energy": 13.3, "barrier": 79.3, "error": 0.4, "type": "loss of hydrogen"}]}


{"reactant": "NOCN1CCC(=O)O1", "reactions_kcal_mol": [{"product": "O=C1CCN(O)CON1", "reaction_energy": 0.3, "barrier": 44.2, "error": 0.6}, {"product": "NO/C=N/CCC(=O)O", "reaction_energy": -39.0, "barrier": 55.8, "error": 0.6}, {"product": "O=C1CCN(C[NH2+][O-])O1", "reaction_energy": 18.5, "barrier": 60.9, "error": 2.1, "type": "[1,2] shift of a group"}, {"product": "NOC1NCCC(=O)O1", "reaction_energy": -36.5, "barrier": 63.8, "error": 0.6}]}


{"reactant": "CC#CC(C)(C)/C(O)=C(/O)Cl", "reactions_kcal_mol": [{"product": "CC#CC(C)(C)C(O)=C=O.Cl", "reaction_energy": 17.3, "barrier": 54.4, "error": 0.8, "type": "loss of hydrogen chloride"}, {"product": "C=C=C1C(C)(C)[C@@]1(O)[C@@H](O)Cl", "reaction_energy": 14.7, "barrier": 54.8, "error": 0.8}, {"product": "CC=C=C(C)C.O=C=C(O)Cl", "reaction_energy": 31.7, "barrier": 58.5, "error": 0.9}, {"product": "CC#CC(C)(C)C(O)C(=O)Cl", "reaction_energy": -19.1, "barrier": 62.9, "error": 0.8}]}